Calculated start, saddle point and product (electronic energies, gas phase; ±0.6 kcal/mol)

C[C@H](F)C[C@@H](C)OCF → C=CCC(C)OCF.F (loss of hydrogen fluoride)

21
reactant, positions in Å
C -2.85 -0.59 -0.73
C -1.40 -0.16 -0.83
F -0.94 -0.52 -2.10
C -0.52 -0.82 0.22
C 0.86 -0.21 0.38
C 1.74 -0.30 -0.84
O 0.66 1.17 0.75
C 1.61 1.67 1.58
F 1.45 1.19 2.87
H -3.42 -0.15 -1.54
H -2.92 -1.67 -0.78
H -3.27 -0.25 0.22
H -1.32 0.92 -0.77
H -1.03 -0.75 1.18
H -0.43 -1.88 -0.03
H 1.34 -0.72 1.23
H 1.85 -1.33 -1.15
H 2.74 0.10 -0.63
H 1.31 0.26 -1.67
H 1.49 2.75 1.62
H 2.63 1.39 1.28

21
transition state, 60 kcal/mol above the reactant
C -2.84 -0.62 -0.68
C -1.56 -0.09 -0.45
F -0.91 -0.91 -2.15
C -0.61 -0.71 0.51
C 0.80 -0.16 0.50
C 1.62 -0.50 -0.72
O 0.65 1.27 0.62
C 1.68 1.89 1.28
F 1.60 1.64 2.65
H -3.60 0.04 -1.06
H -2.16 -1.03 -1.68
H -3.16 -1.46 -0.09
H -1.32 0.89 -0.82
H -1.04 -0.51 1.50
H -0.61 -1.79 0.37
H 1.30 -0.52 1.41
H 1.72 -1.58 -0.81
H 2.63 -0.08 -0.63
H 1.15 -0.14 -1.62
H 1.58 2.96 1.14
H 2.66 1.53 0.97

21
product, 12 kcal/mol relative to the reactant
C -2.67 -0.68 -0.81
C -1.69 0.02 -0.24
F -0.78 -1.62 -2.97
C -0.75 -0.54 0.80
C 0.68 -0.05 0.65
C 1.33 -0.42 -0.67
O 0.65 1.38 0.79
C 1.75 1.90 1.41
F 1.73 1.62 2.77
H -3.36 -0.21 -1.50
H -1.22 -1.19 -2.27
H -2.83 -1.72 -0.58
H -1.57 1.07 -0.48
H -1.10 -0.22 1.78
H -0.77 -1.63 0.77
H 1.26 -0.47 1.48
H 1.37 -1.51 -0.78
H 2.35 -0.04 -0.72
H 0.76 -0.01 -1.50
H 1.72 2.98 1.29
H 2.68 1.47 1.03

Bond lengths, start to saddle to product (Å; atoms in order): C1–H11 1.09, 1.27, 2.12; C2–F3 1.40, 2.01, 3.31; F3–H11 2.65, 1.34, 0.93